Calculated barriers (gas phase, no zero-point energy; machine-learned potential, ±3 kJ/mol)

product, barrier (kJ/mol)

N#CN=C=C1NSCCS1
N#CN[C]C1=NSCCS1	105
N#CC1=NSCCS1.[C-]#[NH+]	169
N#C/N=C/C(=N)SCC=S	175
N#C/N=C\C(=N)SCC=S	186
N#CN=C=C=NSCCS	266